Calculated relative energies of isomers, kcal/mol (electronic energies, gas phase; best shapes found; ±0.5 kcal/mol)

C[PH]1=CC(=O)CC1 ≈ CCC(=O)/C=P/C < CPC1CCC1=O < C/P=C\CCC=O ≈ CPCCC=C=O < CPC1(C=O)CC1 < CPC1=C(O)CC1 < CPC1CC=C1O < C[PH]1=CCCC1=O
0, 0, 6, 10, 10, 11, 16, 21, 26